Calculated relative energies of isomers, kJ/mol (electronic energies, gas phase; best shapes found; machine-learned potential)

isomer,energy
CO/C=C/C(P)=S,0
CO/C(C=S)=C/P,22 ± 2
COC1S/C1=C\P,57 ± 2
CO[C@@H]1C(=S)[C@H]1P,117 ± 2
C/[O+]=C/C([S-])=C\P,159 ± 9